Calculated barriers (gas phase, no zero-point energy; relative to separate molecules; closed-shell steps only; ±3 kJ/mol)

product, barrier (kJ/mol)

Start: CC[C@@H]1[C@H]2OCP12
C=PC(C=O)CC	118
C=O.CCC1C=P1	216  (retro-[2+2] cycloaddition)

---

Start: CC1CCNSC1=O
CC1CC[NH+]([S-])C1=O	125  ([1,2] shift of a group)
CC(=C=O)CCNS	293
CC1=C(O)SNCC1	297  ([1,3] hydrogen shift)
CC(CC=N)C(O)=S	304

---

Start: C=C=NC=O.NCC(O)PCl
C=C/N=C\OP(Cl)C(O)CN	65  (addition)

---

Start: CC[C@@]1(Cl)CC[SiH2][C@@H](C)O1
C/C=C1/CC[SiH2]C(C)O1.Cl	137  (loss of hydrogen chloride)
CCC1=CC[SiH2]C(C)O1.Cl	139  (loss of hydrogen chloride)
CC[Si@H]1CC[C@](Cl)(CC)O1	219
C=C[SiH2]CCC(O)(Cl)CC	251
CC/C(Cl)=C/C[SiH2]C(C)O	329

---

Start: C=CCNCl.CC1NCN1N
C[C@@H]1NCN1N[C@@H](C)CNCl	234  (addition)

---

Start: C/N=C(/CO)C1=C(O)N1
C=N/C(=C/C(=N)O)CO	79
C/N=C(/CO)C(=N)[C]O	92  (ring opening)
CN/C(CO)=C1/NC1=O	143  ([1,5] hydrogen shift)
C=N/C(CO)=C1/NC1O	158  ([1,5] hydrogen shift)